Isomers, calculated energies in kJ/mol (gas phase, no zero-point energy; best shapes found; machine-learned potential)

isomer,energy
C#CC(C=S)SS,0
C#CC1C(S)S1=S,41 ± 2
SSC1C=C=CS1,84 ± 9

isomer,energy
CN1CC(=O)CC1N,0
CNCC(=O)/C=C\N,10 ± 2
CNCC(=O)CC=N,55 ± 2
CNC/C(O)=C/C=N,65 ± 2
CN[C@H]1C(=O)C[C@@H]1N,81 ± 2
CN/C=C(/O)CC=N,94 ± 2

isomer,energy
CC1=C[SiH2]CC=C1C(C)N,0
CC1=C(C(C)N)C=C[SiH2]C1,4 ± 3
CC1=C[SiH2]CC[C@]12C[C@H]2N,34 ± 3

isomer,energy
O=C1C[SiH2]N1C(Cl)=C=CF,0
O=C(C[SiH3])/N=C(\Cl)C#CF,152 ± 3
OC(=C\[SiH3])/N=C(\Cl)C#CF,211 ± 3

isomer,energy
C=NC(C)=C=C=O,0
C/N=C1\CC1=C=O,69 ± 2
C=NC1=C(C=O)C1,103 ± 2

isomer,energy
C=C1CC(S)=C1C,0
C=C=C(C)C(C)=S,6 ± 2
C#C/C(C)=C(\C)S,27 ± 2
C=C=C(C)C(=C)S,34 ± 2